Isomers, calculated energies in kcal/mol (gas phase, electronic energies; best shapes found; machine-learned potential, ±0.5 kcal/mol)

| isomer | energy |
|---|---|
| O=C([O-])CCOc1ccccc1 | 0.0 |
| O=C([O-])CC[C@]12C=CC=C[C@H]1O2 | 33.8 |
| O=C(CCc1ccccc1)O[O-] | 66.1 |
| [O-]/C(=C\Cc1ccccc1)OO | 69.5 |
| [O-]C1(CCc2ccccc2)OO1 | 72.8 |
| C=C([O-])OOCc1ccccc1 | 86.3 |
| C=C([O-])OOC1C=CC=CC1=C | 115.6 |

---

| isomer | energy |
|---|---|
| C=C(B(O)O)C(C)=O | 0.0 |
| C/C(=C\C=O)B(O)O | 13.2 |
| C=C(B(O)O)C1CO1 | 30.8 |

---

| isomer | energy |
|---|---|
| C[Si](C)(C)CC#N | 0.0 |
| [C-]#[N+][Si](C)(C)CC | 1.9 |
| C=C=N[Si](C)(C)C | 10.5 |
| C[Si](C)(C)C=C=N | 22.4 |

---

| isomer | energy |
|---|---|
| C=C(C(C)=O)C(=O)O | 0.0 |
| C/C(=C\C=O)C(=O)O | 2.5 |
| C=C(C(=O)O)C1CO1 | 26.4 |